Computed reactions and their energies (electronic energies, gas phase; reactants and products apart; closed-shell steps only; from a machine-learned potential, ±0.7 kcal/mol)

Start: N#CCN=C=O.O=[O+][O-]

| product | reaction energy (kcal/mol) | kind |
|---|---|---|
| O=C=NCC1=NOOO1 | -20.2 | [3+2] cycloaddition |
| N#CC(N=C=O)OOO | -42.1 | addition |

Start: C=NC/C(=N/C=N)SCO

| product | reaction energy (kcal/mol) | kind |
|---|---|---|
| C=NCC(=S)NC=N.C=O | +8.5 | loss of formaldehyde |
| C=NC/C(S)=N/C=N.C=O | +19.9 | loss of formaldehyde |
| N=CN1CN=CC1SCO | -19.7 |  |
| C#N.C=NCC(=N)SCO | +6.2 | loss of hydrogen cyanide |

Start: Nc1ccc(CN=C=O)cc1.P

| product | reaction energy (kcal/mol) | kind |
|---|---|---|
| Nc1ccc(C/N=C/OP)cc1 | -4.3 | addition |